CS(=O)(=O)CN=C=O with 6 partners: lowest computed barriers found (gas phase, no zero-point energy; relative to separate molecules; closed-shell steps only; machine-learned potential, ±4 kJ/mol)

| partner | products | barrier (kJ/mol) | reaction energy (kJ/mol) |
|---|---|---|---|
| boron trifluoride | CS(=O)(=O)CN(B(F)F)C(=O)F | 78 | 3 |
| cyclopentadiene | CS(=O)(=O)C/N=C1/O[C@@H]2C=C[C@H]1C2 | 127 | -5 |
| hydrazine | CS(=O)(=O)C/N=C(/O)NN | 135 | -56 |
| 1-methoxybutadiene | CO/C=C/CCC(=O)/N=C\S(C)(=O)=O | 160 | -19 |
| phosphine | CS(=O)(=O)CNC(=O)P | 176 | -79 |
| nitrone | C=[N+]([O-])CS(C)(=O)(O)CN=C=O | 270 | 214 |